Computed reactions, easiest found (electronic energies, gas phase; from a machine-learned potential, ±0.03 eV)

product, reaction energy, barrier (eV)

# C=CNC1C(=O)/C1=C/N
C=C[NH2+]C1C([O-])=C1C=N	1.16	1.22  ([1,5] hydrogen shift)
N[C@H]1C2=C3OC[C@H]1N[C@@H]32	1.34	2.65